Computed reactions and their energies (gas phase, no zero-point energy; relative to separate molecules; products apart, ions in contact; closed-shell steps only; machine-learned potential)

O=[N+]([O-])CBr.O=[O+][O-]
* O=[O+]O.[O-][N+]([O-])=CBr, ΔE +11 ± 2 kcal/mol  (hydrogen transfer between molecules)
C=CO.OB(O)CBr
* OCCOB(O)CBr, ΔE -10 ± 1 kcal/mol  (addition)
* OCCC(Br)B(O)O, ΔE -20 ± 1 kcal/mol  (addition)
C=CCBr.[SiH4]
* CC([SiH3])CBr, ΔE -31 ± 1 kcal/mol  (addition)
* [SiH3]CCCBr, ΔE -31 ± 1 kcal/mol  (addition)
* C=CC([SiH3])Br.[H][H], ΔE +6 ± 1 kcal/mol
* [H][H].[SiH3]/C=C\CBr, ΔE +6 ± 1 kcal/mol